Computed activation energies (gas phase, no zero-point energy)

{
 "reactant": "C=NC(C)C=C=C=N",
 "reactions_kcal_mol": [
  {
   "product": "C#CC(=N)C/N=C/C",
   "barrier": 25.7,
   "error": 0.6,
   "type": "[3,3] sigmatropic shift"
  },
  {
   "product": "C#N.C/C=C/C=C=N",
   "barrier": 39.2,
   "error": 0.6,
   "type": "loss of hydrogen cyanide"
  },
  {
   "product": "C=NC(C)/C=C/C#N",
   "barrier": 70.8,
   "error": 0.6
  }
 ]
}

{
 "reactant": "C[SiH](S)N=O",
 "reactions_kcal_mol": [
  {
   "product": "C[SiH]1SN1O",
   "barrier": 32.2,
   "error": 2.0
  },
  {
   "product": "C/[Si](S)=[NH+]\\[O-]",
   "barrier": 43.4,
   "error": 2.0,
   "type": "[1,2] hydrogen shift"
  },
  {
   "product": "C[Si](=S)N=O.[H][H]",
   "barrier": 51.9,
   "error": 2.0,
   "type": "loss of hydrogen"
  },
  {
   "product": "C/[Si](S)=N\\O",
   "barrier": 56.2,
   "error": 2.0,
   "type": "[1,3] hydrogen shift"
  },
  {
   "product": "C/[Si](S)=N/O",
   "barrier": 57.0,
   "error": 2.0,
   "type": "[1,3] hydrogen shift"
  }
 ]
}